Addition: 10 computed examples (gas phase, no zero-point energy; relative to separate molecules; closed-shell steps only; from a machine-learned potential, ±0.03 eV)

barrier, reaction energy in eV
- C=C(C)CBr.C=CO → CC(CBr)CCC=O: 1.30, -1.34
- BrCc1ccco1.c1ccoc1 → BrCc1ccc(C2C=CCO2)o1: 2.22, -0.22
- C=CCCBr.CC(=O)O → CC(=O)OCCCCBr: 1.66, -0.67
- C#[N+][O-].COC(=O)CBr → COC(O)(C#[N+][O-])CBr: 1.75, 0.14
- C/C(C=O)=C\Cl.CC1(CS)NN1 → C/C(=C/O)C(Cl)CC1(CS)NN1: 2.43, -0.45
- C=C(C)CBr.C=[N+](C)[O-] → C=C(C)C(Br)CN(C)O: 1.87, -0.89
- C#CNC1=CN1.NOCOC=O → C#CNC1=N[C@H]1[C@H](O)OCON: 0.10, -1.92
- C=COC.CC(C)(C)CBr → COC(C)CC(C)(C)CBr: 4.04, -0.78
- C=[N+](C)[O-].NC(=O)CBr → CN(O)COC(=N)CBr: 0.25, -0.11
- C#N.FC(F)CBr → N=CC(F)(F)CBr: 4.18, -0.34